Lowest calculated barriers found (electronic energies, gas phase; products apart; closed-shell steps only; machine-learned potential, ±0.5 kcal/mol)

# CC#CC(O)/C=C\C=O

| product | reaction energy (kcal/mol) | barrier (kcal/mol) | kind |
|---|---|---|---|
| CC#C/C(O)=C\C=C/O | -4.4 | 30.5 | [1,5] hydrogen shift |
| CC#CC1(O)CC=CO1 | -9.3 | 55.3 |  |
| CC1=C=C(O)C=CC1O | +9.3 | 70.4 |  |

# C=CCC(=O)/C=C\C(O)CCO

| product | reaction energy (kcal/mol) | barrier (kcal/mol) | kind |
|---|---|---|---|
| C=CC/C(O)=C/[C@H]1O[C@@H]1CCO | +17.2 | 37.4 |  |
| C=CCC(=O)/C=C\C=O.CCO | +17.6 | 94.8 | loss of ethanol |

# O=C(/C=C\CO)CCl

| product | reaction energy (kcal/mol) | barrier (kcal/mol) | kind |
|---|---|---|---|
| O/C=C/C=C(\O)CCl | +4.1 | 31.4 | [1,5] hydrogen shift |
| O/C=C\C=C(/O)CCl | -0.2 | 34.9 | [1,5] hydrogen shift |
| C=CC(=O)CCl.C=O | +19.6 | 97.0 | loss of formaldehyde |

# O=C(/C=C/[C@H](O)[C@H]1CO1)Oc1ccccc1

| product | reaction energy (kcal/mol) | barrier (kcal/mol) | kind |
|---|---|---|---|
| O=C(/C=C/C(O)=C/CO)Oc1ccccc1 | -20.8 | 64.7 |  |